Isomers, calculated energies in eV (electronic energies, gas phase; best shapes found; ±0.014 eV)

C/C(=C/C=C\Cl)OC=O < CC(=O)/C=C/C(Cl)C=O < CC(=O)/C=C/C(Cl)=C\O < C/C(O)=C/C=C(/Cl)C=O
0.00, 0.07, 0.14, 0.18

CC/C=C/OCOC < C=C(C)COCOC < C/C=C/COCOC < COC[C@@H]1C[C@@H]1CO < C=CCCOCOC < COCOCC1CC1
0.00, 0.02, 0.07, 0.11, 0.24, 0.36